Calculated barriers (gas phase, no zero-point energy; relative to separate molecules; closed-shell steps only)

reactant: CC[CH:1]1S[NH:2][O:3][C:4]1=O
product: CC[CH:1]=S=[NH:2].O=[C:4]=[O:3]
bonds: broken C1–C4, N2–O3
barrier: 0.84 ± 0.03 eV

reactant: N1OC(=[O:4])[CH:3]([CH2:2][CH3:1])S1
product: N1OC([OH:4])=[CH:3]S1.[CH2:1]=[CH2:2]
bonds: broken C1–H5, C2–C3; formed O4–H5
barrier: 3.14 ± 0.02 eV

reactant: CC[CH:1]1SNOC1=[O:2]
product: CC[C:1]1=C([OH:2])ONS1
bonds: broken C1–H3; formed O2–H3
barrier: 3.35 ± 0.02 eV


reactant: CN(O)C(=[CH2:3])[SH:4].ClC1OC[CH:2]=[N:1]1
product: CN(O)C([CH2:3][C@H:2]1CO[C@H](Cl)[NH:1]1)=[S:4]
bonds: broken S4–H5; formed N1–H5, C2–C3
barrier: 0.50 ± 0.04 eV

reactant: CN(O)[C:4](S)=[CH2:3].ClC1O[CH2:2]C=[N:1]1
product: CN(O)[C@:4](S)([N:1]1C=[CH:2]O[C@H]1Cl)[CH3:3]
bonds: broken C2–H5; formed N1–C4, H5–C3
barrier: 1.52 ± 0.04 eV

reactant: CN(O)[C:4](S)=[CH2:3].Cl[CH:1]1N=[CH:2]CO1
product: CN(O)[C@@:4](S)([C@@H:2]1CO[C:1](Cl)=N1)[CH3:3]
bonds: broken C1–H5; formed C2–C4, H5–C3
barrier: 1.70 ± 0.04 eV

reactant: CN(O)[C:4](S)=[CH2:3].Cl[CH:1]1N=[CH:2]CO1
product: CN(O)[C@@H:4](S)[CH2:3][C@@H:2]1CO[C:1](Cl)=N1
bonds: broken C1–H5; formed C2–C3, H5–C4
barrier: 1.71 ± 0.04 eV


reactant: C1C[CH:3]=[CH:4]C1.O=C=C[C:1]1=N[NH:2]N1
product: O=C=C[C:1]1([CH:3]2CCC[CH2:4]2)N=[N:2]N1
bonds: broken N2–H5; formed C1–C3, H5–C4
barrier: 1.43 ± 0.04 eV

reactant: C1C[CH:3]=[CH:4]C1.O=C=[CH:1]C1=[N:2]NN1
product: O=C=[C:1]=C1NN[N:2]1[CH:4]1CCC[CH2:3]1
bonds: broken C1–H5; formed N2–C4, H5–C3
barrier: 1.86 ± 0.04 eV


reactant: C/N=N/[CH:1]=[O:2].C1CN1CS[CH3:3]
product: C/N=N/[CH:1]([OH:2])[CH2:3]SCN1CC1
bonds: broken C3–H4; formed C1–C3, O2–H4
barrier: 1.86 ± 0.03 eV


reactant: OCCC#COC(=C=[NH:1])[OH:2]
product: OCCC#COC(=C=[NH2+:1])[O-:2]
bonds: broken O2–H3; formed N1–H3
barrier: 1.21 ± 0.03 eV

reactant: N=C=[C:1]([OH:2])[O:3]C#[C:4]CCO
product: N=C=[C:1]=[O:2].OCC[CH:4]=C=[O:3]
bonds: broken C1–O3, O2–H5; formed C4–H5
barrier: 1.35 ± 0.03 eV

reactant: N=C=C(O)O[C:1]#C[CH2:2][CH2:3][OH:4]
product: N=C=C(O)O[CH:1]=C=[CH2:2].[CH2:3]=[O:4]
bonds: broken C2–C3, O4–H5; formed C1–H5
barrier: 1.96 ± 0.03 eV

reactant: N=C=[C:1]([OH:2])[O:3]C#CCCO
product: N=C=[C:1]=[O:2].OCCC#C[OH:3]
bonds: broken C1–O3, O2–H4; formed O3–H4
barrier: 2.34 ± 0.03 eV

reactant: N=[C:1]=C(O)OC#C[CH2:2]CO
product: N=[CH:1]/C(O)=[O+]\[C-]=C=[CH:2]CO
bonds: broken C2–H3; formed C1–H3
barrier: 2.49 ± 0.03 eV


reactant: FO/C(Cl)=N/[CH:1]1[CH2:2][CH2:3][NH:4]1
product: FO/C(Cl)=N/[CH:1]=[CH2:2].[CH2:3]=[NH:4]
bonds: broken C1–N4, C2–C3
barrier: 2.57 ± 0.09 eV


reactant: C/C=C(\F)[C:1](C)([NH2:2])[CH2:3]CC
product: C/C=C(F)/[C:1](C)=[CH:3]\CC.[NH3:2]
bonds: broken C1–N2, C3–H4; formed N2–H4
barrier: 3.34 ± 0.03 eV

reactant: C/C=[C:1](\F)[C:2](N)(CCC)[CH3:3]
product: C/C=[CH:1]\F.CCC[C:2](N)=[CH2:3]
bonds: broken C1–C2, C3–H4; formed C1–H4
barrier: 3.78 ± 0.03 eV

reactant: C/C=[C:1](\F)[C:2](C)(N)[CH2:3]CC
product: C/C=[CH:1]\F.CC/[CH:3]=[C:2](\C)N
bonds: broken C1–C2, C3–H4; formed C1–H4
barrier: 3.90 ± 0.03 eV

reactant: C/C=C(\F)[C:1](C)([NH2:2])[CH2:3]CC
product: C/C=C(\F)[C@H:1](C)[C@@H:3](CC)[NH2:2]
bonds: broken C1–N2, C3–H4; formed C1–H4, N2–C3
barrier: 5.03 ± 0.03 eV


reactant: C[c:1]1cn[nH]c1[SH:2].ClC(Cl)=C=[C:4]=[CH2:3]
product: C[C:1]1([CH2:3][CH:4]=C=C(Cl)Cl)C=NNC1=[S:2]
bonds: broken S2–H5; formed C1–C3, H5–C4
barrier: 1.10 ± 0.04 eV